Loss of carbon dioxide: 12 computed examples (gas phase, electronic energies; products apart; closed-shell steps only; machine-learned potential)

(barrier, reaction energy; kcal/mol)
O=C(O)SC1CNO1>>O=C=O.ONCC=S  21.6 ± 0.6  -14.9 ± 0.6
C=C(CC(=O)O)C1CC1>>C=C(C)C1CC1.O=C=O  37.3 ± 0.4  -6.0 ± 0.4
O=C(O)/C=C(\Oc1ccccc1)C1CC1>>C=C(Oc1ccccc1)C1CC1.O=C=O  59.0 ± 0.6  -5.6 ± 0.6
N/C=C\C=C\C(=O)O>>C=C/C=C\N.O=C=O  65.1 ± 0.6  0.4 ± 0.6
O=C(O)/C=C(\Cl)C1CC1>>C=C(Cl)C1CC1.O=C=O  67.2 ± 0.7  -6.0 ± 0.6
C#C/C=C(\C(=O)O)C1CC1>>C#C/C=C/C1CC1.O=C=O  69.4 ± 0.5  -6.2 ± 0.4
C=C(C(=O)O)C1CC1>>C=CC1CC1.O=C=O  72.2 ± 0.3  -3.6 ± 0.3
O=C(O)C/C(=C\CF)C1CC1>>C/C(=C\CF)C1CC1.O=C=O  74.0 ± 0.8  -5.8 ± 0.8
O=C(O)C/C=C(/CO)C1CC1>>C/C=C(/CO)C1CC1.O=C=O  75.0 ± 0.5  -5.0 ± 0.5
CC/C=C(/CC(=O)O)C1CC1>>CC/C=C(/C)C1CC1.O=C=O  76.7 ± 0.5  -5.0 ± 0.5
O=C(O)/C=C(\B(O)O)C1CC1>>C=C(B(O)O)C1CC1.O=C=O  77.0 ± 0.8  0.8 ± 0.8
O=C(O)C/C=C(\CO)C1CC1>>C/C=C(\CO)C1CC1.O=C=O  77.5 ± 0.5  -2.2 ± 0.4